Isomers by computed energy, kcal/mol (electronic energies, gas phase; best shapes found; from a machine-learned potential, ±0.6 kcal/mol)

CC1(Cl)C=C(C=O)CC1 < C/C(Cl)=C/C=C(\C)C=O < C=C(Cl)C/C=C(/C)C=O < C=C(C=O)[C@@H]1C[C@]1(C)Cl < C[C@]1(Cl)C/C1=C1\C[C@@H]1O
0.0, 11.0, 21.0, 26.4, 70.0

---

CC1(O)COCS1 < OC1COCSC1 < CC(=O)COCS < CC(=S)COCO < C/C(O)=C\OCS
0.0, 1.8, 8.9, 13.7, 19.0